Isomers by computed energy, kcal/mol (electronic energies, gas phase; best shapes found; ±0.6 kcal/mol)

S=C(Cl)C1=CCC1 < ClC1=C=CCCS1 < ClC1=CCCS[C]1 < ClC1C#CSCC1 < Cl[S+]1C#C[CH-]CC1
0, 16, 20, 29, 60

O=C=C1NCC(=S)C1=O < O=C1OC2=C1NC=C2S < N=C1C(=O)O/C1=C1/CS1 < O=C1OC2=C(S)CN=C12 < O=C1OC2=C1NCC2=S
0, 12, 13, 20, 23

C[C@H]1[C@H](O)OCCO[Si@@H]1C < C[SiH2]C(C)OCCOC=O < C[SiH2][C@@]1(C)OCCO[C@H]1O < C=COC(C)([SiH2]C)C(O)O < C[SiH2]C(C)(C=O)OCCO ≈ C=C([SiH2]C)C(O)OCCO
0, 41, 42, 50, 52, 52

C=C(C)C(P)=C=S ≈ CC1=C(P)C(=S)C1 < C=C(C)C(=P)C=S < CC(C)=C1PC1=S < C=C(C)C1=[PH]=C1S
0, 0, 1, 7, 10

NC#CS < [NH2+]=C=C[S-] < N=C[C]S
0, 9, 27

N=C1CC(Br)OC1=N < N=C1OCC(Br)C1=N < N=C1N=CC(Br)CO1 < N#CC(=N)OCCBr < N=CC(=N)C(Br)C=O < N=C1[OH+]CC(Br)=C1[NH-]
0, 1, 5, 6, 12, 72

C[C@@H](C=S)[C@@](C)(N)Cl < C/C(=C/S)C(C)(N)Cl < C[C@@]1(Cl)N[C@@]1(C)CS
0, 4, 15

COC(C)(C#N)CS < COC1(C)CSC1=N < COC1(C)[C]NSC1
0, 5, 40

N#C[C@@]1(CO)NC[C@H](F)S1 < F[C@@H]1CN[C@@]2(C=NS1)CO2 < OCC1=C=NSC(F)CN1
0, 38, 53

CC/C=C/N=C/C=O < CCCC1N=C1C=O < CC/C=C/N=C=CO
0, 23, 25